Isomers by computed energy, kcal/mol (electronic energies, gas phase; best shapes found; machine-learned potential, ±0.8 kcal/mol)

N#CC/C=C/C(C=O)CC=O < N#CC/C=C\C(C=O)CC=O < C=COC(/C=C\C=O)CC#N
0, 2, 16